Calculated reactions (electronic energies, gas phase; ±0.5 kcal/mol)

COC(/C=C\C=[CH:1]\c1ccco1)=[O:2]>>COC1=CC=C[CH:1](c2ccco2)[O:2]1
formed C1–O2
barrier 34.1 kcal/mol, energy change 21.8 kcal/mol